Easiest reactions found, calculated (gas phase, no zero-point energy; products apart; machine-learned potential)

# C=C=NC1(C)NCC1=C
1. C=C1CN=C1C.CC#N; barrier 18 ± 1 kcal/mol, energy change -14 ± 1 kcal/mol
2. CC1=C(CCC#N)CN1; barrier 19 ± 1 kcal/mol, energy change -28 ± 1 kcal/mol  ([3,3] sigmatropic shift)
3. C#CCN/C(C)=N/C=C; barrier 57 ± 1 kcal/mol, energy change -7 ± 1 kcal/mol
4. C=C=NC(=C)C(=C)CN; barrier 69 ± 1 kcal/mol, energy change -7 ± 1 kcal/mol

# C=N[SiH2]PC(C)=C=CC
1. C=N[SiH]=[PH]=C(C)/C=C/C; barrier 41 ± 1 kcal/mol, energy change 29 ± 1 kcal/mol  ([1,4] hydrogen shift)
2. C=N[SiH2]/P=C(C)\C=C\C; barrier 52 ± 2 kcal/mol, energy change -13 ± 1 kcal/mol  ([1,3] hydrogen shift)

# COC1(C=C=S)C=C1
1. C=CC(=C=C=S)OC; barrier 31 ± 1 kcal/mol, energy change -35 ± 1 kcal/mol
2. C#CSC1C=C1OC; barrier 38 ± 1 kcal/mol, energy change 16 ± 1 kcal/mol  ([3,3] sigmatropic shift)
3. CO[C@]12[C@@H]3[C@H]1C(=S)[C@@H]32; barrier 42 ± 1 kcal/mol, energy change 10 ± 1 kcal/mol
4. C=O.S=C=CC1=CC1; barrier 46 ± 1 kcal/mol, energy change 10 ± 1 kcal/mol  (loss of formaldehyde)
5. COC1(C#CS)C=C1; barrier 58 ± 1 kcal/mol, energy change 14 ± 1 kcal/mol